Loss of ketene, calculated reaction energy (electronic energies, gas phase; products apart; closed-shell steps only; machine-learned potential)

reaction energy in kcal/mol
- CSCSCCC(C)=O → C=C=O.CCSCSC: 27.5 ± 0.6
- C#COC(=C)CSP → C=C=CSP.C=C=O: -2.5 ± 0.6
- CSCSCC(C)=O → C=C=O.CSCSC: 27.5 ± 0.6
- CC(=O)CC1=CC1F → C=C1CC1F.C=C=O: 25.4 ± 0.6
- CC(=O)NCSCc1ccc(C)cc1 → C=C=O.Cc1ccc(CSCN)cc1: 41.7 ± 1.0
- CC(=O)NC1=CC1 → C=C=O.N=C1CC1: 24.2 ± 0.5
- CSCSCOC(C)=O → C=C=O.CSCSCO: 38.0 ± 0.6
- CC(=O)CSCP(C)C → C=C=O.CSCP(C)C: 29.1 ± 0.6
- CSCSCC=O → C=C=O.CSCS: 21.6 ± 0.5
- CC(=O)CC1=CC1 → C=C1CC1.C=C=O: 14.6 ± 0.3
- CC(=O)OC1C=C1 → C=C=O.OC1C=C1: 39.7 ± 0.3
- C=CC1(C(C)=O)NOCO1 → C/C=C1\NOCO1.C=C=O: 25.8 ± 0.7